Addition, calculated (gas phase, no zero-point energy; relative to separate molecules; closed-shell steps only; ±4 kJ/mol)

barrier, reaction energy in kJ/mol
CC(=S)CC=O.S=C1C=NC2=CC2=N1>>C/C(=C\C=O)SC1N=C2C=C2N=C1S  66  -56
C=CCC=C.NC=C=C=O>>C=CCC(C)C(=C=O)C=N  113  -136
N/C=C\C(=O)O.NPC1CC1>>NCC(C(=O)O)P(N)C1CC1  257  -70
CCCC(=O)F.N=C1ONCS1>>CCCC(O)(F)/N=C1\ONCS1  188  -12
C=NC(C)(S)Br.CC#CC(C)=O>>CC(O)=C=C(C)/C=N/C(C)(S)Br  242  -88
C=C(C)CPC.C=C(C)PCBr>>C=C(CCC(C)CPC)PCBr  148  -86